[R]CC(=O)OC(C)=O with phosphaethene: calculated barriers against R (electronic energies, gas phase; reactants and products apart; lowest routes found; from a machine-learned potential, ±0.9 kcal/mol)

R = trimethylsilyl: C=P.CC(=O)OC(=O)C[Si](C)(C)C → C=POC(C)=O.C[Si](C)(C)CC=O

R,barrier / kcal/mol,reaction energy / kcal/mol
cyclopropyl,47.0,-7.2
hydroxy,50.4,-8.6
trifluoromethoxy,51.4,-8.1
trimethylsilyl,51.7,-6.9
carbamoyl,55.0,-7.8